Isomers, calculated energies in kcal/mol (gas phase, no zero-point energy; best shapes found; machine-learned potential, ±0.7 kcal/mol)

isomer,energy
C=C1C(=O)O[C@@H](C(=C)S)[C@H]1C,0.0
C=C(S)C(=O)C(C)C(C)=C=O,18.0
CC(=C=O)[C@@H]1C[C@](C)(S)C1=O,20.8
CC1=C([O-])CC(=[SH+])C(=O)C1C,24.3
CC(=C=O)C(C)/C(O)=C1\CS1,34.8
CC(=C=O)[C@@H](C)[C@@]1(O)CC1=S,48.6

isomer,energy
C=NC(=O)C=C=O,0.0
C=NC(O)=C=C=O,24.5
C=NC(=O)C#CO,39.7
CN1C(=O)C1=C=O,46.2

isomer,energy
N=NCC/C(=C/O)C(P)S,0.0
NN1CC[C@@]1(C=O)[C@H](P)S,4.1
[NH3+]N1[CH-]C[C@@]1(C=O)[C@H](P)S,74.7

isomer,energy
CCC(C)(Br)OC,0.0
COC(C)(C)CBr,4.6
CCC(CBr)OC,7.0